Easiest reactions found, calculated (electronic energies, gas phase; reactants and products apart; closed-shell steps only; from a machine-learned potential)

O=CC(=S)ONCl
* O=CC(=O)SNCl, barrier 27.3 ± 2.1 kcal/mol, ΔE -34.6 ± 0.5 kcal/mol  ([1,3] shift of a group)
* N=O.O=CC(=S)Cl, barrier 47.3 ± 0.5 kcal/mol, ΔE 9.7 ± 0.5 kcal/mol
* ClNO[C@@]12O[C@@H]1S2, barrier 65.4 ± 0.5 kcal/mol, ΔE 63.9 ± 0.5 kcal/mol

C/N=C(\C)C(C)(O)OC
* C/N=C(\C)C(C)=O.CO, barrier 53.0 ± 0.6 kcal/mol, ΔE 12.8 ± 0.6 kcal/mol  (loss of methanol)
* C=O.CN/C(C)=C(/C)O, barrier 53.5 ± 0.6 kcal/mol, ΔE 22.4 ± 0.6 kcal/mol  (loss of formaldehyde)
* C=O.CN/C(C)=C(\C)O, barrier 57.6 ± 0.6 kcal/mol, ΔE 27.4 ± 0.6 kcal/mol  (loss of formaldehyde)
* C/C=N\C.COC(C)=O, barrier 83.2 ± 0.7 kcal/mol, ΔE 4.5 ± 0.6 kcal/mol
* C.C/N=C(\C)C(=O)OC, barrier 87.3 ± 0.6 kcal/mol, ΔE 2.1 ± 0.6 kcal/mol  (loss of methane)

C[C@@H]1OC[Si@@]1(C)O
* C=C[Si](C)(O)CO, barrier 60.2 ± 0.5 kcal/mol, ΔE -7.1 ± 0.5 kcal/mol
* COC(C)[Si](C)=O, barrier 60.8 ± 0.5 kcal/mol, ΔE 17.6 ± 0.5 kcal/mol
* CCOC[Si](C)=O, barrier 61.3 ± 0.5 kcal/mol, ΔE 16.7 ± 0.5 kcal/mol
* C.CC1OC[Si]1=O, barrier 65.7 ± 0.5 kcal/mol, ΔE 39.8 ± 0.5 kcal/mol  (loss of methane)
* C=[Si](O)C(C)OC, barrier 80.2 ± 0.5 kcal/mol, ΔE 32.0 ± 0.5 kcal/mol

CC1=NOCO1
* C=O.CN=C=O, barrier 49.7 ± 0.4 kcal/mol, ΔE -16.5 ± 0.4 kcal/mol  (loss of formaldehyde)
* CC(=N)OC=O, barrier 54.1 ± 2.1 kcal/mol, ΔE -38.4 ± 0.4 kcal/mol
* CC(=O)N1CO1, barrier 57.6 ± 0.4 kcal/mol, ΔE 18.2 ± 0.4 kcal/mol  ([1,3] shift of a group)
* C/C=N/OC=O, barrier 71.9 ± 0.5 kcal/mol, ΔE -2.8 ± 0.4 kcal/mol
* C=C1NOCO1, barrier 77.3 ± 0.5 kcal/mol, ΔE 20.4 ± 0.5 kcal/mol  ([1,3] hydrogen shift)
* CC1(N=O)CO1, barrier 77.8 ± 2.0 kcal/mol, ΔE 38.1 ± 0.4 kcal/mol  ([1,3] shift of a group)

C=C(F)C(C)N.CP1C(=O)C1S
* C[C@@H](N)[C@@](C)(F)S[C@@H]1C(=O)P1C, barrier 39.7 ± 0.8 kcal/mol, ΔE -24.1 ± 0.8 kcal/mol  (addition)

C=C1CC2=C(C1)OO2.C=CC1=NOSC1=O
* C=C1C=C2OOC2(CCc2nosc2=O)C1, barrier 25.3 ± 1.1 kcal/mol, ΔE -40.0 ± 1.1 kcal/mol  (addition)
* C=CC1=NOSC1(O)CC1=CC2=C(C1)OO2, barrier 41.9 ± 1.1 kcal/mol, ΔE -1.0 ± 1.1 kcal/mol  (addition)

CC1([SiH3])CCC=C=C1F
* C#C/C(F)=C(/C)[SiH3].C=C, barrier 43.4 ± 0.7 kcal/mol, ΔE 16.8 ± 0.6 kcal/mol  (retro-[4+2] cycloaddition)
* C[C@@]12CCC=C[C@]1(F)[SiH2]2, barrier 52.8 ± 0.8 kcal/mol, ΔE -28.7 ± 0.7 kcal/mol
* CC1=C(F)C#CCC1.[SiH4], barrier 69.4 ± 0.7 kcal/mol, ΔE 41.1 ± 0.6 kcal/mol
* CC1([SiH3])C#CC=CC1.F, barrier 77.8 ± 0.6 kcal/mol, ΔE 25.8 ± 0.6 kcal/mol  (loss of hydrogen fluoride)

CCB(OC)OC
* C=C.COBOC, barrier 73.7 ± 0.5 kcal/mol, ΔE 35.3 ± 0.5 kcal/mol  (loss of ethylene)
* C.C=O.CCB=O, barrier 89.6 ± 0.5 kcal/mol, ΔE 41.2 ± 0.5 kcal/mol